Loss of ethylene, calculated barrier and reaction energy (gas phase, no zero-point energy; products apart; closed-shell steps only; from a machine-learned potential, ±0.6 kcal/mol)

barrier, reaction energy in kcal/mol
- C=C(CC)C(=O)CS → C=C.C=C=C(O)CS: 78, 54
- CCOC(C)C#CCN → C=C.CC(O)C#CCN: 72, 19
- C=C=C(C=C)NCC → C=C.C=CC(=N)C=C: 51, 6
- CCN=C=C(P)CBr → C=C.N#CC(P)CBr: 41, 2
- CCC#CC#COCC → C=C.CCC#CC=C=O: 34, -8
- CCC1(CC(C)=S)OCCO1 → C=C.CCOC(=O)CC(C)=S: 97, 9